Calculated relative energies of isomers, eV (electronic energies, gas phase; best shapes found; machine-learned potential, ±0.03 eV)

CC(C)(C)N=C=CC=[SH+] < CC(C)CN=C=CC=[SH+] < CC(C)(C)[N+]#CCC=S < CC(C)(C)NC#CC=[SH+]
0.00, 0.24, 0.46, 0.99

---

C=CC1(O)C=C(N)CC1 < C=CC(O)(C=C=N)CC < C=CC(O)(C#CN)CC < CC[C@@]1(O)C(=C=N)[C@H]1C
0.00, 1.09, 1.61, 1.66

---

C/N=C1\O[C@@H]2CCS[C@H]1C2 < C=NC1=CSCCC(C)O1 < CNC1=C2CC(CCS2)O1
0.00, 0.98, 1.55

---

CO/C(=C(/F)N=C=O)N(C)S < CO[C@@]1([C@@H](F)OC#N)SN1C < CO/C(C(F)OC#N)=[N+](/C)[S-] < CO/C(=C(/F)OC#N)N(C)S
0.00, 1.02, 1.19, 1.43

---

S=C1NCC[C@@H]2CCB[C@@H]12 < SC1=[NH+]CCC2CC[BH-]=C12 < C=C1CCNC(=S)C1BC < SC1=NCC[C@@H]2CCB[C@@H]12 < C=C[C@@H]1CCB[C@H]1C(N)=S < C=C[C@H]1CC[NH+]=C2S[BH2-][C@@H]21 < C=C[C@@H]1CCB[C@H]1C(=N)S < N=CC[C@@H]1CCB[C@H]1C=S
0.00, 0.09, 0.38, 0.44, 0.48, 0.67, 1.01, 1.21

---

C[SiH]1NC(=N)CC1(C)C < C[SiH]1N=C(N)CC1(C)C < C[SiH](N=C=N)C(C)(C)C < C[SiH]1NC(N)=CC1(C)C < C[Si-]1NC(=[NH2+])CC1(C)C < C[SiH]1[N-]C([NH3+])=CC1(C)C
0.00, 0.09, 0.39, 0.50, 1.55, 2.47